Isomers by computed energy, kJ/mol (electronic energies, gas phase; best shapes found; machine-learned potential, ±3 kJ/mol)

| isomer | energy |
|---|---|
| FC(F)(F)OP1C=CC1 | 0 |
| F/C=C1/CPOC1(F)F | 6 |
| C=C1CP1OC(F)(F)F | 58 |
| C#CCPOC(F)(F)F | 85 |
| FC(F)(F)OPC1C=C1 | 170 |